Addition, calculated reaction energy and barrier (gas phase, electronic energies; relative to separate molecules; closed-shell steps only)

reaction energy, barrier in kcal/mol
C1C[SiH2]CO1.C=C1NC(C)N1 | C[C@@H]1N[C@@H](C[Si@H]2CCOC2)N1 | -26.2 ± 0.8 | 49.5 ± 0.8
C/C=C1\NC1C.NC#CCNS | CC[C@]1(C(=C=N)CNS)N[C@@H]1C | -45.2 ± 0.8 | 27.9 ± 0.8
C#CC(=O)C=C.CC/C=C/N | C=CC(=O)C(=C)C(C=N)CC | -40.8 ± 0.8 | 31.4 ± 0.8
CC1=CN1CCl.OC1=CCN1 | C[C-]1C(C2CNC2=O)[NH+]1CCl | -40.9 ± 0.8 | 8.0 ± 0.8
COC#CC=N.O=C(F)SCP | CO/C(=C\C=N)PCSC(=O)F | -46.1 ± 0.8 | 43.6 ± 1.0
C=C1[CH-][N+]#CC1.O=C=C=C=CCl | [O-]C#C/C(=C/Cl)CC1=C[N+]#CC1 | -40.7 ± 2.2 | 6.2 ± 2.4
C=C(N)CP.Nc1[nH]osoc1Cl | N=C1NOSO[C@]1(Cl)C[C@H](N)CP | -25.1 ± 0.9 | 33.6 ± 0.9
C/C=C/CF.CC(N)C#CBr | C=C[C@H](CF)/C(Br)=C/[C@@H](C)N | -42.1 ± 0.8 | 34.6 ± 0.8
CC1(N)C=CO1.ClN(Br)SC1=COO1 | C[C@]1(N[C@H]2OO[C@@H]2SN(Cl)Br)C=CO1 | -24.2 ± 1.0 | 39.8 ± 1.0
C1=C2CCSC12.N#CC(N)Br | NC(Br)=C=N[C@]12CCS[C@H]1C2 | -28.8 ± 0.8 | 22.9 ± 0.8
C#CC(=N)C=N.C=C1BP1 | C=C(CC1=PB1)C(=N)C=N | -64.7 ± 0.7 | 14.8 ± 0.7
C=CC(Br)CO.CC(O)OCBr | C[C@H](O)O[C@@H](Br)CC[C@H](Br)CO | -29.3 ± 0.8 | 81.4 ± 0.8
N#CCF.[CH2-][S+](C)C | [CH2-][S+](C)CC(=N)CF | -14.0 ± 0.6 | 15.0 ± 0.6
NC(N)(P)S.OC1=COCC1 | NC(N)(P)SC1(O)CCOC1 | -26.7 ± 0.8 | 41.0 ± 0.8
FC1=COCS1.OC1(Cl)SS1 | FC1(OC2(Cl)SS2)COCS1 | -24.3 ± 0.8 | 30.6 ± 0.9
C1=C2CCSC12.N#CC(N)Br | N[C@H](Br)/C=N/[C@]12C=C1SCC2 | -5.6 ± 0.8 | 36.6 ± 0.8
C/C(=C/N)CP.N#CSCCF | C=C(CP)C(N)C(=N)SCCF | -10.9 ± 0.9 | 41.7 ± 0.9
C=NC(=O)Cl.C[C@@H](Cl)[C@H](C)Cl | C/N=C(/Cl)OC[C@H](Cl)[C@@H](C)Cl | -0.8 ± 0.8 | 63.5 ± 0.8
NCCC(=S)S.OC=C1CC1 | NCCC(S)(S)C1(C=O)CC1 | -34.8 ± 0.8 | 26.2 ± 0.8
C#CC=S.CSNN(C)C | CN(C)NSCC=C=CS | -24.4 ± 0.7 | 60.4 ± 0.7
C1=CCC=NN=1.CNC(C)N=S | CN[C@H](C)N([S-])[C@@H]1CC=C=[N+]=N1 | 3.5 ± 2.2 | 12.3 ± 2.2
CNCN=O.O=C1CNS1 | CN/C=N/OC1(O)CNS1 | -25.1 ± 0.7 | 35.0 ± 0.7
NC(N)(P)S.OC1=COCC1 | N[C@](P)(S)N[C@H]1OCC[C@@H]1O | -22.0 ± 0.8 | 57.5 ± 0.8
CC/C=C/PC.CCN1BN1C | CCCC(PC)B1N(C)N1CC | -32.7 ± 0.8 | 18.1 ± 0.9
C/C(=C\F)CS.COC1CON1 | CO[C@H]1CON1[C@H](F)[C@@H](C)CS | -26.7 ± 0.8 | 76.9 ± 0.8